Calculated reactions, lowest barriers found (electronic energies, gas phase; relative to separate molecules; products apart, ions in contact; closed-shell steps only; machine-learned potential)

**C=C=CN1CC(C)(C)OCO1**

| product | barrier (eV) | reaction energy (eV) | kind |
|---|---|---|---|
| C=C/C=N/CC(C)(C)OC=O | 1.86 ± 0.04 | -2.80 ± 0.03 |  |
| C=C1/C=N\CC(C)(C)OCO1 | 1.88 ± 0.09 | -2.04 ± 0.03 | [1,3] shift of a group |
| C=C=CN(CC(=C)C)OCO | 3.22 ± 0.03 | +0.65 ± 0.03 |  |
| C=C=C=NCC(C)(C)OCO | 3.32 ± 0.03 | -0.72 ± 0.03 |  |
| C=C1/C=N/OCOC(C)(C)C1 | 3.42 ± 0.03 | +0.32 ± 0.03 | [1,3] shift of a group |
| C=C=CN(C=C(C)C)OCO | 3.53 ± 0.03 | +0.56 ± 0.03 |  |

**CC(N)C=N.COCC(=O)O**

| product | barrier (eV) | reaction energy (eV) | kind |
|---|---|---|---|
| COCC(=O)O[C@H](N)[C@@H](C)N | 0.36 ± 0.03 | -0.65 ± 0.03 | addition |
| COCC(=O)/N=C\C(C)N.O | 2.09 ± 0.03 | +0.26 ± 0.03 |  |
| COCC(=O)ONCC(C)N | 2.98 ± 0.03 | +1.01 ± 0.03 | addition |
| COCC(O)(O)C(=N)C(C)N | 3.60 ± 0.03 | -0.20 ± 0.03 | addition |

**C=C1OC(N)/C(=C(/Cl)Br)N1C**

| product | barrier (eV) | reaction energy (eV) | kind |
|---|---|---|---|
| CC(=O)N(C)/C(C=N)=C(\Cl)Br | 1.69 ± 0.03 | -0.46 ± 0.03 |  |
| C=C(O)N(C)/C(C=N)=C(\Cl)Br | 1.84 ± 0.09 | +0.58 ± 0.03 |  |
| C=C(OC=N)N(C)/C=C(\Cl)Br | 3.55 ± 0.03 | +0.78 ± 0.03 |  |

**CC[C@](C)(CS)[C@@H](C)N**

| product | barrier (eV) | reaction energy (eV) | kind |
|---|---|---|---|
| C=CC(C)(CC)CS.N | 3.26 ± 0.03 | +0.61 ± 0.03 | loss of ammonia |
| CC=N.CCC(C)CS | 4.27 ± 0.03 | +0.75 ± 0.03 |  |
| C=CN.CCC(C)CS | 4.50 ± 0.03 | +0.88 ± 0.03 |  |

**CC1=C(S)[C@H](C)[C@H]1[SiH2]O**

| product | barrier (eV) | reaction energy (eV) | kind |
|---|---|---|---|
| C/C=C(S)\C(C)=C/[SiH2]O | 1.41 ± 0.03 | -0.22 ± 0.03 | ring opening |
| CC1=CC(C)C1=S.O[SiH3] | 3.04 ± 0.03 | +1.19 ± 0.03 |  |

**CN1ONC=C1CN=O**

| product | barrier (eV) | reaction energy (eV) | kind |
|---|---|---|---|
| C/N=C(/C=[NH+]\[O-])CN=O | 0.60 ± 0.03 | -1.27 ± 0.03 | ring opening |
| C/[N+]([O-])=C(/C=N)CN=O | 2.65 ± 0.09 | -1.56 ± 0.03 | ring opening |

**C=C(C#CN)CN(C)C**

| product | barrier (eV) | reaction energy (eV) | kind |
|---|---|---|---|
| C=C(C)C#CN.C=NC | 2.47 ± 0.03 | +0.61 ± 0.03 |  |
| CC(=C=C=N)CN(C)C | 2.89 ± 0.03 | -0.02 ± 0.03 | [1,5] hydrogen shift |
| C=C(C=C=N)CN(C)C | 3.10 ± 0.03 | -0.61 ± 0.03 |  |

**C=c1osc(=S)c1=C.C[C@H]1[C@@H]2COP12**

| product | barrier (eV) | reaction energy (eV) | kind |
|---|---|---|---|
| C=C1OSC([S-])=C1C.C=CC1C[O+]=P1 | 1.32 ± 0.10 | +0.92 ± 0.10 |  |
| C=C1OSC(S)=C1CC[C@H]1[C@@H]2COP12 | 2.05 ± 0.04 | -0.76 ± 0.04 | addition |